Retro-[4+2] cycloaddition, calculated (gas phase, no zero-point energy; products apart; closed-shell steps only)

reaction energy, barrier in kcal/mol
- CCC1(Br)C(=O)CC=NC1=O → C=CN=C=O.CCC(Br)=C=O: +36.8 ± 0.8, 60.5 ± 0.8
- NC1=C=CC(O)NO1 → C#CC(N)=O.N=CO: -52.4 ± 0.6, 11.2 ± 0.7
- CC1=NSCNC1(C)CN → C/C(CN)=C(\C)N=S.C=N: +50.5 ± 2.1, 58.5 ± 2.1
- CC1=C[C@@H](CCl)O[C@H](Cl)[C@@H]1Cl → CC(=C/Cl)/C=C/CCl.O=CCl: +20.3 ± 0.8, 55.3 ± 0.8
- CCC1=NC(Br)CC(=O)C1=S → C=C=O.CCC(=C=S)/N=C\Br: +48.0 ± 0.8, 71.9 ± 0.8
- BSC1(CC)CC=COO1 → BSC(=O)CC.C=CC=O: -44.3 ± 0.7, 11.2 ± 0.7